Calculated reactions, lowest barriers found (electronic energies, gas phase; products apart; machine-learned potential, ±3 kJ/mol)

{
 "reactant": "CC/C=C\\SC(N)CONC",
 "reactions_kj_mol": [
  {
   "product": "CCCC=S.CNOCC=N",
   "barrier": 163,
   "reaction_energy": 90
  },
  {
   "product": "CC/C=C\\S.CNOCC=N",
   "barrier": 210,
   "reaction_energy": 92
  },
  {
   "product": "C/C=C/C=S.CNOCCN",
   "barrier": 235,
   "reaction_energy": 77
  }
 ]
}

---

{
 "reactant": "CN1CNCC1(O)C(=S)Br",
 "reactions_kj_mol": [
  {
   "product": "CNCNCC(=O)C(=S)Br",
   "barrier": 147,
   "reaction_energy": 33
  },
  {
   "product": "CN1CNC=C1C(=S)Br.O",
   "barrier": 242,
   "reaction_energy": 42,
   "type": "loss of water"
  },
  {
   "product": "C=NCC(O)(NC)C(=S)Br",
   "barrier": 255,
   "reaction_energy": 51
  }
 ]
}